Calculated start, saddle point and product (gas phase, electronic energies; ±2 kJ/mol)

CN[C@@]12CSC[C@H]1CCO2 → C/N=C1\CSCC1CCO

23
reactant, positions in Å
C -2.52 0.40 -0.24
N -1.13 0.34 -0.68
C -0.24 -0.32 0.25
C -0.54 -1.80 0.31
S 0.24 -2.47 -1.21
C 1.23 -0.97 -1.57
C 1.20 -0.25 -0.24
C 1.54 1.21 0.03
C 0.74 1.44 1.34
O -0.16 0.33 1.51
H -3.00 -0.57 -0.38
H -3.05 1.12 -0.86
H -2.63 0.69 0.81
H -0.80 1.28 -0.85
H -1.60 -2.04 0.30
H -0.08 -2.24 1.20
H 2.23 -1.28 -1.87
H 0.76 -0.39 -2.36
H 1.77 -0.85 0.48
H 1.20 1.86 -0.77
H 2.61 1.38 0.17
H 1.39 1.46 2.22
H 0.17 2.37 1.31

23
transition state, 188 kJ/mol above the reactant
C -2.76 0.09 -0.29
N -1.34 0.41 -0.29
C -0.40 -0.41 0.09
C -0.65 -1.88 0.24
S 0.37 -2.60 -1.10
C 1.32 -1.05 -1.38
C 1.07 -0.19 -0.15
C 1.50 1.25 -0.18
C 1.16 1.80 1.22
O -0.10 1.37 1.56
H -2.96 -0.77 -0.92
H -3.29 0.94 -0.69
H -3.12 -0.10 0.72
H -1.06 1.34 0.09
H -1.68 -2.17 0.12
H -0.29 -2.21 1.21
H 2.37 -1.30 -1.50
H 0.95 -0.56 -2.28
H 1.57 -0.68 0.69
H 0.94 1.80 -0.96
H 2.56 1.33 -0.42
H 1.93 1.43 1.92
H 1.24 2.89 1.21

23
product, -12 kJ/mol relative to the reactant
C -2.78 -0.12 0.48
N -1.39 0.26 0.34
C -0.53 -0.59 -0.06
C -0.82 -2.02 -0.49
S 0.75 -2.74 -1.03
C 1.48 -1.11 -1.30
C 0.93 -0.22 -0.18
C 1.22 1.27 -0.42
C 1.38 2.09 0.85
O 0.23 2.14 1.67
H -3.05 -1.04 -0.04
H -3.40 0.70 0.10
H -3.01 -0.24 1.53
H -0.47 1.62 1.23
H -1.55 -2.03 -1.30
H -1.22 -2.60 0.34
H 2.56 -1.20 -1.26
H 1.19 -0.72 -2.28
H 1.41 -0.54 0.75
H 0.43 1.70 -1.04
H 2.15 1.35 -0.98
H 2.21 1.67 1.44
H 1.66 3.10 0.58

Bond lengths, start to saddle to product (Å; atoms in order): N2–H14 1.01, 1.05, 1.87; C3–O10 1.42, 2.33, 3.31; O10–H14 2.62, 1.75, 0.97


C=C(SC)/C(C)=C\P → CS/C(C)=C(\C)C=P ([1,5] hydrogen shift)

19
reactant, positions in Å
C -1.95 0.10 -1.25
C -0.79 0.47 -0.70
S -0.56 2.15 -0.18
C 0.32 1.91 1.37
C 0.37 -0.44 -0.60
C 1.61 -0.05 -1.36
C 0.32 -1.55 0.16
P -1.10 -2.19 1.09
H -2.06 -0.88 -1.68
H -2.79 0.78 -1.29
H 0.59 2.90 1.73
H 1.22 1.32 1.23
H -0.32 1.43 2.11
H 1.93 0.95 -1.09
H 1.39 -0.03 -2.43
H 2.42 -0.75 -1.18
H 1.20 -2.19 0.17
H -1.58 -0.97 1.62
H -0.37 -2.54 2.25

19
transition state, 105 kJ/mol above the reactant
C -2.07 -0.02 -0.48
C -0.74 0.44 -0.58
S -0.46 2.17 -0.38
C 0.58 2.21 1.10
C 0.34 -0.49 -0.61
C 1.69 -0.10 -1.13
C 0.18 -1.72 0.00
P -1.30 -2.48 0.58
H -2.38 -0.81 -1.15
H -2.83 0.72 -0.26
H 0.76 3.26 1.31
H 1.54 1.71 0.94
H 0.06 1.76 1.94
H 1.90 0.96 -1.01
H 1.74 -0.30 -2.20
H 2.48 -0.68 -0.65
H 1.09 -2.27 0.20
H -1.98 -0.95 0.59
H -0.74 -2.99 1.78

19
product, 3 kJ/mol relative to the reactant
C -2.20 0.09 -0.28
C -0.74 0.42 -0.33
S -0.42 2.16 -0.37
C 0.79 2.41 0.95
C 0.26 -0.51 -0.35
C 1.69 -0.13 -0.60
C 0.04 -1.94 -0.16
P -1.34 -2.82 0.27
H -2.44 -0.74 -0.94
H -2.79 0.96 -0.56
H 0.73 3.47 1.20
H 1.80 2.16 0.65
H 0.50 1.82 1.82
H 1.76 0.82 -1.14
H 2.18 -0.90 -1.21
H 2.26 -0.04 0.32
H 0.95 -2.52 -0.30
H -2.49 -0.21 0.73
H -0.68 -4.07 0.28

Bond lengths, start to saddle to product (Å; atoms in order): P8–H18 1.41, 1.67, 2.89; C1–H18 3.09, 1.42, 1.09


CC1(C)C=NCC1 → CC1(C)C=[NH+][CH-]C1 ([1,2] hydrogen shift)

18
reactant, positions in Å
C -0.81 -0.93 1.03
C -0.37 0.08 -0.03
C -1.55 0.44 -0.93
C 0.22 1.29 0.65
N 1.49 1.39 0.67
C 2.04 0.23 -0.05
C 0.86 -0.40 -0.81
H -1.23 -1.82 0.55
H -1.57 -0.50 1.68
H 0.04 -1.24 1.65
H -1.91 -0.44 -1.46
H -2.38 0.84 -0.35
H -1.26 1.19 -1.67
H -0.40 2.03 1.16
H 2.85 0.55 -0.70
H 2.47 -0.45 0.69
H 0.83 -0.01 -1.83
H 0.92 -1.49 -0.87

18
transition state, 313 kJ/mol above the reactant
C -0.73 -0.99 0.94
C -0.38 0.09 -0.10
C -1.60 0.43 -0.93
C 0.22 1.26 0.66
N 1.54 1.23 0.62
C 2.00 0.15 -0.16
C 0.83 -0.38 -0.94
H -1.07 -1.90 0.44
H -1.51 -0.65 1.61
H 0.15 -1.25 1.54
H -1.97 -0.46 -1.45
H -2.41 0.81 -0.30
H -1.36 1.19 -1.67
H -0.30 1.84 1.40
H 3.02 0.23 -0.53
H 2.16 0.50 1.27
H 0.82 0.13 -1.92
H 0.84 -1.45 -1.11

18
product, 154 kJ/mol relative to the reactant
C -0.72 -1.10 0.85
C -0.39 0.06 -0.10
C -1.62 0.47 -0.89
C 0.23 1.18 0.71
N 1.56 0.94 0.70
C 2.00 -0.01 -0.15
C 0.81 -0.33 -1.00
H -1.06 -1.97 0.29
H -1.51 -0.81 1.55
H 0.16 -1.39 1.42
H -2.01 -0.38 -1.45
H -2.41 0.82 -0.22
H -1.38 1.27 -1.58
H -0.21 1.64 1.58
H 3.03 -0.02 -0.44
H 2.20 1.44 1.31
H 0.80 0.31 -1.89
H 0.75 -1.37 -1.33

Changing bonds at start, saddle and product (Å; atoms numbered as listed): C6–H16 1.09, 1.48, 2.06; N5–H16 2.08, 1.16, 1.01